Isomers, calculated energies in kcal/mol (gas phase, no zero-point energy; best shapes found; ±0.8 kcal/mol)

CC(=O)OC(=[NH2+])C1=CC1 < CC(=O)[C@H]1C[C@@]12OC2=[NH2+] < CC(=O)[NH2+]C(=O)C1=CC1
0, 21, 24

C[C@@H](C(=O)CF)[Si@H](C)C(=O)F < CO[C@]1(F)OC(CF)=C[Si@@H]1C < COC(F)/[Si](C)=C\C(=O)CF < CO[C@@](O)(F)[Si@@H](C)C=C=CF < COC1(F)[O+]=C(CF)C[Si-]1C
0, 24, 49, 50, 70